Lowest calculated barriers found (gas phase, electronic energies; products apart)

Reactions of C[Si@@H]1C[C@@H]1O

| product | barrier (kcal/mol) | reaction energy (kcal/mol) |
|---|---|---|
| C=C[SiH](C)O | 35.9 ± 0.4 | -55.6 ± 0.3 |
| C[SiH](C)C=O | 46.9 ± 2.0 | -25.2 ± 0.4 |
| C[SiH]1C=C1.O | 66.8 ± 0.4 | 11.8 ± 0.4 |